Computed reactions, easiest found (gas phase, electronic energies; reactants and products apart; closed-shell steps only)

{"reactant": "C=CCNC(C)=O.CS", "reactions_kcal_mol": [{"product": "C=CCNC(C)(O)SC", "barrier": 33.1, "reaction_energy": 5.9, "error": 0.6, "type": "addition"}, {"product": "CSCCCNC(C)=O", "barrier": 53.7, "reaction_energy": -25.1, "error": 2.1, "type": "addition"}, {"product": "C=CCNC(C)(O)CS", "barrier": 69.4, "reaction_energy": 2.1, "error": 0.6, "type": "addition"}]}

---

{"reactant": "CCSN(O)C(C)C(C)C", "reactions_kcal_mol": [{"product": "CC[N+](O)([S-])C(C)C(C)C", "barrier": 73.1, "reaction_energy": 8.0, "error": 0.7, "type": "[1,2] shift of a group"}]}

---

{"reactant": "CP(C)C.NC(=O)CF", "reactions_kcal_mol": [{"product": "C.CP(C)NC(=O)CF", "barrier": 77.4, "reaction_energy": -7.6, "error": 0.6}, {"product": "C.CP(C)C(F)C(N)=O", "barrier": 95.2, "reaction_energy": -2.2, "error": 0.7}]}

---

{"reactant": "C=CNC(C)(C)CS", "reactions_kcal_mol": [{"product": "CC1NC(C)(C)CS1", "barrier": 37.3, "reaction_energy": -18.6, "error": 0.6}, {"product": "CC(C)=CS.CC=N", "barrier": 57.2, "reaction_energy": 15.4, "error": 0.6}, {"product": "C/C=N/C(C)(C)CS", "barrier": 62.6, "reaction_energy": -4.5, "error": 0.6, "type": "[1,3] hydrogen shift"}, {"product": "C=CNC(C)C.C=S", "barrier": 77.7, "reaction_energy": 29.2, "error": 0.6}]}

---

{"reactant": "CC[C@]1(C(=N)O)C[C@H]1C", "reactions_kcal_mol": [{"product": "CC[C@]1(C(N)=O)C[C@H]1C", "barrier": 35.0, "reaction_energy": -11.5, "error": 0.6, "type": "[1,3] hydrogen shift"}, {"product": "CCCC1(CC)OC1=N", "barrier": 62.7, "reaction_energy": 18.2, "error": 0.6}, {"product": "C=CC/C(CC)=C(/N)O", "barrier": 64.7, "reaction_energy": 10.6, "error": 0.6}, {"product": "CC.C[C@@H]1C[C@]12NC2=O", "barrier": 100.0, "reaction_energy": 54.2, "error": 0.6, "type": "loss of ethane"}, {"product": "CC[C@]1(/C=N\\O)C[C@H]1C", "barrier": 128.3, "reaction_energy": 42.5, "error": 0.6}]}

---

{"reactant": "CC#CCC(N)=O.CCO", "reactions_kcal_mol": [{"product": "CC#CCC(N)(O)OCC", "barrier": 37.2, "reaction_energy": 1.8, "error": 0.7, "type": "addition"}, {"product": "CC#CCC(=O)OCC.N", "barrier": 40.8, "reaction_energy": -0.7, "error": 0.7}]}

---

{"reactant": "C[C@H]1[C@H](C)C1(C)NF", "reactions_kcal_mol": [{"product": "C=CC(C)C(C)=N.F", "barrier": 30.3, "reaction_energy": -41.4, "error": 0.6, "type": "loss of hydrogen fluoride"}, {"product": "C/C=C/C.CC#N.F", "barrier": 30.5, "reaction_energy": -38.1, "error": 0.6}, {"product": "C=C(NF)C(C)CC", "barrier": 73.0, "reaction_energy": -3.6, "error": 2.1}]}

---

{"reactant": "CCO.NC(=O)CC(F)(F)F", "reactions_kcal_mol": [{"product": "CCOC(N)(O)CC(F)(F)F", "barrier": 38.5, "reaction_energy": 1.6, "error": 0.8, "type": "addition"}, {"product": "CC(F)(F)F.CCOC(N)=O", "barrier": 69.4, "reaction_energy": -13.2, "error": 0.8}, {"product": "C[C]O.NC(O)CC(F)(F)F", "barrier": 79.3, "reaction_energy": 65.1, "error": 0.8}]}

---

{"reactant": "C#[N+][O-].CCNC(C)=O", "reactions_kcal_mol": [{"product": "CCN(/C=N\\O)C(C)=O", "barrier": 21.9, "reaction_energy": -28.3, "error": 0.6, "type": "addition"}]}

---

{"reactant": "CN=C=NOC.N/C=C(\\F)CN", "reactions_kcal_mol": [{"product": "CO/N=C/N(C)C(N)/C(F)=C/N", "barrier": 33.1, "reaction_energy": -29.6, "error": 0.8, "type": "addition"}]}

---

{"reactant": "C=NC(C)(CC)ONCl", "reactions_kcal_mol": [{"product": "CC/C(C)=N\\CCl.N=O", "barrier": 29.4, "reaction_energy": 4.9, "error": 0.6}, {"product": "CC/C(C)=N/C.O=NCl", "barrier": 31.0, "reaction_energy": -1.8, "error": 0.7}, {"product": "C=NC(C)(Cl)CC.N=O", "barrier": 36.2, "reaction_energy": 2.5, "error": 2.1}]}

---

{"reactant": "NC(=O)CC1CO1.O=P(O)(O)O", "reactions_kcal_mol": [{"product": "N/C(=C\\C1CO1)OP(O)(O)(O)O", "barrier": 33.8, "reaction_energy": 25.9, "error": 0.8, "type": "addition"}, {"product": "NC(=O)CC1OC1P(O)(O)(O)O", "barrier": 64.8, "reaction_energy": 19.4, "error": 0.9, "type": "addition"}]}